Easiest reactions found, calculated (gas phase, no zero-point energy; reactants and products apart; closed-shell steps only; from a machine-learned potential)

reaction, barrier, reaction energy (kJ/mol)
C#CN(C)OC1(C)[SiH2]C1=O>>C#CN(C)OC(C)=[SiH2].[C-]#[O+]  56 ± 3  -33 ± 3
CCN(S)CF.FC1=C2CN2S1>>CCN(CF)S[C@@]12CN1S[C@@H]2F  97 ± 9  -280 ± 4
C=C1C[C@@]12C[C@H]2S>>CC1=C(CC=S)C1  111 ± 2  -15 ± 2
C#C/C(C)=N\C(=O)COC>>COCC1=NC(C)=C=CO1  133 ± 3  86 ± 3
C#C/C(C)=N\C(=O)COC>>COCC=C=C(C)N=C=O  276 ± 3  -53 ± 3
C=CC(C)(F)[SiH3]>>C=CC(C)[SiH2]F  146 ± 2  -223 ± 2
C=CC(C)(F)[SiH3]>>C[C@@H]1[SiH2][C@]1(C)F  219 ± 2  42 ± 2
C=CC(C)(F)[SiH3]>>C=CC(C)=[SiH2].F  282 ± 2  100 ± 2
CC1(Cl)NCC(Cl)(Cl)O1>>CC1=NCC(Cl)(Cl)O1.Cl  66 ± 3  21 ± 3
C=C(O/C(C)=C/Cl)C(N)O>>C=C(C=O)O/C(C)=C/Cl.N  172 ± 3  45 ± 3
C=C(O/C(C)=C/Cl)C(N)O>>C=C(C=N)O/C(C)=C/Cl.O  237 ± 3  45 ± 3
CC[C@@]1(C)CP[C@H]1C>>C=C(C)CC.CC=P  275 ± 9  115 ± 2
CC[C@@]1(C)CP[C@H]1C>>C.CCC1(C)C=PC1  385 ± 2  79 ± 2
CC[C@@]1(C)CP[C@H]1C>>CCP1CC1(C)CC  391 ± 3  1 ± 2
CC[C@@]1(C)CP[C@H]1C>>CC[C@]1(C)[C@H](C)P1C  405 ± 9  -5 ± 2
CC[C@@]1(C)CP[C@H]1C>>C=C(CC)CPCC  421 ± 2  14 ± 2
C=C=C1N=NCCC1O>>CC#C/N=N\CCC=O  191 ± 3  59 ± 3
C=C=C1N=NCCC1O>>C=CC1=NN=CCC1O  239 ± 3  -95 ± 3
C=C=C1N=NCCC1O>>C#CC1=CCCN=N1.O  268 ± 3  53 ± 3
C[SiH](F)C(C)(C)C>>C=C(C)C.C[SiH2]F  330 ± 2  122 ± 2
C[SiH](F)C(C)(C)C>>C[SiH]1CC1(C)C.F  360 ± 2  311 ± 2
C[SiH](F)C(C)(C)C>>C=[Si](F)C(C)(C)C.[H][H]  365 ± 2  260 ± 2
C[SiH](F)C(C)(C)C>>C=[SiH]F.CC(C)C  387 ± 2  236 ± 2
C[SiH](F)C(C)(C)C>>C.CC1(C)C[SiH]1F  432 ± 9  182 ± 2
C/C=C(/C)[SiH2]Cl>>CC/C(C)=[SiH]/Cl  294 ± 2  98 ± 2
C/C=C(/C)[SiH2]Cl>>C=CC(C)[SiH2]Cl  325 ± 2  9 ± 2
C/C=C(/C)[SiH2]Cl>>C=CC(C)=[SiH2].Cl  334 ± 2  297 ± 2
C/C=C(/C)[SiH2]Cl>>C=CC(=C)[SiH2]Cl.[H][H]  378 ± 2  147 ± 2
C/C=C(C)\C(F)=N/C>>C=N/C(F)=C(/C)CC  173 ± 2  16 ± 2